Computed barriers and reaction energies (electronic energies, gas phase)

O=C1[C@H]2SS[C@:2]1(Cl)[O:1]S2 → O=C1C(S[O-:1])S[S+]=[C:2]1Cl (ring opening): broken O1–C2; ΔE 61 ± 9 kJ/mol, barrier 121 ± 9 kJ/mol

O=C1[C@@H]2SO[C@@:1]1([Cl:2])[S:3][S:4]2 → O=C1[C@@H]2SO[C@@:1]1([S:3][Cl:2])[S:4]2 (rearrangement): broken C1–Cl2, S3–S4; formed C1–S4, Cl2–S3; ΔE 69 ± 3 kJ/mol, barrier 235 ± 3 kJ/mol

Cl[C@@]12OS[C@@H:3]([C:2]1=[O:1])[S:4]S2 → ClC12OS[C-:3]3[C:2]1([OH:1])[S+:4]3S2 (rearrangement): broken C3–H5; formed O1–H5, C2–S4; ΔE 174 ± 3 kJ/mol, barrier 311 ± 3 kJ/mol